Computed reactions, easiest found (electronic energies, gas phase; relative to separate molecules; products apart, ions in contact; closed-shell steps only; machine-learned potential)

reaction, reaction energy, barrier (kcal/mol)
Cc1ccc(C/C(O)=[O+]/CF)cc1>>C=O.Cc1ccc(CC#[O+])cc1.F,18.7 ± 0.9,33.2 ± 0.9
COCC(=O)O.S/C=C1\NP1>>COCC(O)(O)C1(C=S)NP1,-15.3 ± 0.8,24.9 ± 0.8
COCC(=O)O.S/C=C1\NP1>>COCC(O)(O)C(S)C1=NP1,-11.3 ± 0.8,30.3 ± 0.8
COCC(=O)O.S/C=C1\NP1>>COCC(O)(O)C(S)C1=PN1,4.4 ± 0.8,42.0 ± 0.8
COCC(=O)O.S/C=C1\NP1>>COC[C@H](O)O[C@@]1(C=S)NP1,-1.9 ± 0.8,49.7 ± 0.8
COCC(=O)O.S/C=C1\NP1>>COC[C@H](O)O[C@H](S)C1=NP1,3.7 ± 0.8,57.5 ± 0.8
C=C/C=C/C(C)(C)CC>>CCC(C)(C)C1C=CC1,12.8 ± 0.4,47.1 ± 0.4
C=C/C=C/C(C)(C)CC>>C=C.C=CCC=C(C)C,30.2 ± 0.4,62.3 ± 0.4
C=C/C=C/C(C)(C)CC>>C=C/C=C/C(=C)C.CC,18.1 ± 0.4,110.2 ± 0.4
C1=C2[CH-][NH+]12.C=N/C(S)=C\C>>C/C=C(/S)NCC12C=[N+]1[CH-]2,-47.2 ± 0.8,3.8 ± 0.8
C1=C2[CH-][NH+]12.C=N/C(S)=C\C>>C=N[C@H](S)[C@H](C)[C@@]12C=[N+]1[CH-]2,-48.6 ± 0.7,4.2 ± 0.7
C[C@H]1C[C@]1(C#N)NCO>>C=O.C[C@H]1C[C@@]1(N)C#N,16.4 ± 0.6,44.7 ± 0.7
C[C@H]1C[C@]1(C#N)NCO>>C=CCC(=C=N)NCO,25.2 ± 0.6,53.5 ± 0.6
C[C@H]1C[C@]1(C#N)NCO>>C=N[C@@]1(C#N)C[C@@H]1C.O,10.0 ± 0.6,58.1 ± 0.6
C[C@H]1C[C@]1(C#N)NCO>>C[C@H]1C[C@]12NCOC2=N,-4.8 ± 0.6,65.7 ± 0.6
C[C@H]1C[C@]1(C#N)NCO>>CC1CC1=C=N.N=CO,39.1 ± 0.6,74.8 ± 0.6
C[C@]12CP[C@H]1[C@@]2(N)Br>>Br.Cc1c[pH]cc1N,-14.7 ± 0.6,15.3 ± 0.6
C[C@]12CP[C@H]1[C@@]2(N)Br>>CC1(Br)CPC=C1N,-30.4 ± 0.6,15.3 ± 0.6
CCC(O)SCO>>CCC=O.OCS,15.6 ± 0.5,49.4 ± 0.5
CCC(O)SCO>>C=O.CCC(O)S,20.4 ± 0.5,55.2 ± 0.5
CCC(O)SCO>>C/C=C\SCO.O,14.9 ± 0.5,71.0 ± 0.5
CCC(O)SCO>>C/C=C/SCO.O,15.6 ± 0.5,76.5 ± 0.5
CCCC(O)(C=O)[SiH2]S>>CCCC(=[OH+])C(O)[SiH2][S-],15.8 ± 0.6,23.7 ± 0.6
CCCC(O)(C=O)[SiH2]S>>CCCC(O)/C=[O+]\[SiH2][S-],4.9 ± 0.6,64.4 ± 0.6
CCCC(O)(C=O)[SiH2]S>>CCCC(=O)[SiH2]S.[C-]#[O+].[H][H],30.4 ± 0.6,66.4 ± 0.6
CCCC(O)(C=O)[SiH2]S>>CC/C=C(\C=O)[SiH2]S.O,10.3 ± 0.6,71.2 ± 0.6
CCCC(O)(C=O)[SiH2]S>>CCCC(=O)C=O.[H][H].[SiH-]=[SH+],66.6 ± 0.6,76.7 ± 0.7
CCCC(O)(C=O)[SiH2]S>>CCC.O=CC(=O)[SiH2]S,22.3 ± 0.6,93.9 ± 0.6
C=C(CS)/C(=C\NN)CC>>CCC(/C=N/N)=C(/C)CS,-12.2 ± 0.7,25.8 ± 0.7
C=C(CS)/C(=C\NN)CC>>CC/C(C=N)=C(/CN)CS,-23.3 ± 0.7,49.5 ± 2.1
CN(O)CNC(=N)O>>CN(O)CNC(N)=O,-16.5 ± 0.6,32.0 ± 0.6
CN(O)CNC(=N)O>>CN(O)C[NH2+]C(=N)[O-],15.4 ± 0.6,42.5 ± 0.6
CN(O)CNC(=N)O>>CN(O)CN.N=C=O,7.6 ± 0.6,42.5 ± 0.6
CN(O)CNC(=N)O>>CN(O)C/N=C(/N)O,-1.4 ± 0.6,50.2 ± 0.6
CN(O)CNC(=N)O>>C=NCNC(=N)O.O,-20.4 ± 0.6,61.6 ± 0.6
CN(O)CNC(=N)O>>C/N=C/NC(=N)O.O,-31.1 ± 0.6,62.5 ± 0.6
CN(O)CNC(=N)O>>C/N=C\NC(=N)O.O,-15.5 ± 0.6,64.4 ± 0.6
OCCC1=C(O)C1>>C=C1CC1O.C=O,12.5 ± 0.3,49.9 ± 0.3
OCCC1=C(O)C1>>CC(=C=O)CCO,-37.1 ± 0.3,59.0 ± 0.4
OCCC1=C(O)C1>>C=CC1=C(O)C1.O,9.6 ± 0.3,68.9 ± 0.3
OCCC1=C(O)C1>>O=C1CC1CCO,-18.5 ± 0.3,69.7 ± 0.3
OCCC1=C(O)C1>>C=O.CC1=C(O)C1,20.0 ± 0.3,90.5 ± 0.3
CCN(C)/C(CO)=C(/C)CO>>C=C.CN/C(CO)=C(/C)CO,19.6 ± 0.8,67.7 ± 0.8
CCN(C)/C(CO)=C(/C)CO>>C=C(CO)C(=C)N(C)CC.O,5.7 ± 0.8,71.6 ± 0.8